Isomers by computed energy, kcal/mol (gas phase, electronic energies; best shapes found; ±0.4 kcal/mol)

| isomer | energy |
|---|---|
| C/N=C/C=C\C(C)=O | 0.0 |
| C/N=C\C=C/C(C)=O | 5.5 |
| CC1=CC=CN(C)O1 | 36.7 |

| isomer | energy |
|---|---|
| OCBS | 0.0 |
| OC1[BH2-][SH+]1 | 22.5 |
| [OH+]=C[BH2-]S | 22.8 |